Calculated reactions (gas phase, electronic energies; relative to separate molecules; ±5 kJ/mol)

From Nc1ccccc1.O=C1C=C(CF)C(=O)N1
  N[C@]12C=C[C@H](C=C1)[C@@]1(CF)C(=O)NC(=O)[C@@H]21   barrier 92 kJ/mol
  NC1=C[C@@H]2C=C[C@H]1[C@]1(CF)C(=O)NC(=O)[C@H]21   barrier 116 kJ/mol
  N=C1C=CC=C[C@@H]1[C@]1(O)C=C(CF)C(=O)N1   barrier 149 kJ/mol
  N=C1C=CC=C[C@@H]1[C@H]1C(=O)NC(=O)[C@@H]1CF   barrier 174 kJ/mol

---

From C=C(C)CN=C=N.CC(=O)O
  C/C(=C\N=C=N)CC(C)(O)O   barrier 164 kJ/mol
  CC(=O)OCC(C)CN=C=N   barrier 236 kJ/mol